Calculated relative energies of isomers, kcal/mol (gas phase, electronic energies; best shapes found; from a machine-learned potential, ±0.6 kcal/mol)

isomer,energy
C=Cc1coc(=O)[nH]1,0.0
O=CC1C=CC(=O)N1,0.5
C=CC1=NC(=O)OC1,4.0
O=CC1=NC(=O)CC1,4.2
C=CC(C=O)N=C=O,15.4
C=C/C(=C\O)N=C=O,17.4
N#COC/C=C/C=O,39.4
N#COC/C=C\C=O,40.3

---

isomer,energy
C[C@H]1OC[C@H](O)C1(C)C,0.0
CC(C)C(C)OCC=O,12.0
CC(C)C(C)O/C=C/O,20.2

---

isomer,energy
C[C@H]1CN[C@@H](F)C1,0.0
CC(CF)CC=N,13.7
C=NC(F)CCC,15.6
C[C-]1C[NH2+]C(F)C1,78.8

---

isomer,energy
CP(C)C1C=CC(=O)N1,0.0
C=CC(N=C=O)P(C)C,17.1
CP(C)/C=C/COC#N,41.0
C=C/C(=N\[C]O)P(C)C,62.8